Addition: 6 computed examples (gas phase, no zero-point energy; relative to separate molecules; from a machine-learned potential)

barrier, reaction energy in kcal/mol
CC(=O)O.CN(C)/C=C/O → C[C@H](O)O[C@@H](C=O)N(C)C: 49.7 ± 0.7, 3.4 ± 0.7
CN(C)/C=C\O.c1ccncc1 → CN(C)[C@H](C=O)[C@@H]1CC=CC=N1: 37.9 ± 0.8, 5.7 ± 0.8
C=CC(=C)C.O/C=C\CF → C=C(C)[C@H](C)[C@@H](O)/C=C\F: 40.1 ± 0.7, -17.8 ± 0.7
C=CC=C.O/C=C/CO → C=CCCC(O)/C=C/O: 39.5 ± 0.4, -22.8 ± 0.4
C=[N+](C)[O-].O/C=C\CCl → CN(O)CO/C=C\CCl: 19.0 ± 0.7, -14.1 ± 0.7
CC(=O)O.O=C/C=C/O → CC(=O)OC(O)CC=O: 29.5 ± 0.4, -15.5 ± 0.4